Hydrogen shift, calculated reaction energy and barrier (gas phase, no zero-point energy; closed-shell steps only; ±0.6 kcal/mol)

reaction energy, barrier in kcal/mol
C[C@]1(Cl)[C@@H]2CN[C@H]1C2>>C[C@]1(Cl)[C@H]2[CH-][C@@H]1[NH2+]C2  71  76
C#Cc1cccc(N)c1>>C#CC1=CC=CC(=N)C1  26  80
CSc1cccc(-c2ccc(N)cc2)c1>>CSc1cccc(C2=CCC(=N)C=C2)c1  28  81
CC1=NN=CSC1>>CC1=CSC=[NH+][N-]1  28  54
Nc1ccc(-c2ccncc2)cc1>>N=C1C=CC(c2ccncc2)=CC1  28  81
Oc1cccc(C(F)(F)F)c1>>O=C1C=C(C(F)(F)F)C=CC1  20  74
Nc1cccc(-c2ccc(F)cc2)c1>>N=C1C=CC=C(c2ccc(F)cc2)C1  27  81
Fc1cccc(S)c1>>FC1=CC=CC(=S)C1  23  65
Nc1cccc(S)c1>>N=C1C=CC=C(S)C1  26  78
CC(C)(C)c1cccc(N)c1>>CC(C)(C)C1=CC(=N)CC=C1  26  81
Nc1cccc(S)c1>>NC1=CC(=S)CC=C1  18  59
Nc1ccc([N+](=O)[O-])cc1>>N=C1C=CC([N+](=O)[O-])=CC1  30  81
CC(=O)c1cccc(O)c1>>CC(=O)C1=CC(=O)CC=C1  20  75
Nc1ccc(-c2ccc(O)cc2)cc1>>Nc1ccc(C2=CCC(=O)C=C2)cc1  19  73
NN1COC=C1F>>N[N+]1=COC[C-]1F  36  67